Lowest calculated barriers found (gas phase, no zero-point energy; products apart)

Reactions of CC(=O)SC(F)=C=O

| product | reaction energy (eV) | barrier (eV) | kind |
|---|---|---|---|
| CC(=O)C1(F)SC1=O | -0.26 ± 0.02 | 1.45 ± 0.02 |  |
| O=CC1(F)CC(=O)S1 | -0.83 ± 0.02 | 2.29 ± 0.03 |  |
| C=C(O)SC(F)=C=O | 0.78 ± 0.02 | 3.12 ± 0.02 | [1,3] hydrogen shift |


Reactions of C=CC/C=C(\C)CS

| product | reaction energy (eV) | barrier (eV) | kind |
|---|---|---|---|
| C=C(CS)[C@@H]1C[C@@H]1C | 0.20 ± 0.02 | 1.85 ± 0.03 |  |
| C=CCCC1(C)CS1 | -0.19 ± 0.02 | 2.31 ± 0.02 |  |
| C#C.C=CC(C)CS | 1.72 ± 0.02 | 3.18 ± 0.03 | loss of acetylene |
| CC1CC=C(CS)C1 | -0.83 ± 0.02 | 3.86 ± 0.03 |  |


Reactions of C[C@@H]1C=C(P)N[C@@H]1N

| product | reaction energy (eV) | barrier (eV) | kind |
|---|---|---|---|
| CC1C=NC(P)=C1.N | 0.46 ± 0.02 | 2.14 ± 0.02 | loss of ammonia |
| C[C@@H]1C=C([PH-])[NH2+][C@@H]1N | 1.40 ± 0.03 | 2.38 ± 0.02 | [1,3] hydrogen shift |
| CC(C=N)/C=C(\N)P | 0.28 ± 0.03 | 2.52 ± 0.03 |  |
| C[C@@H]1CC(=P)N[C@@H]1N | -0.37 ± 0.02 | 2.61 ± 0.02 |  |
| C/C(=C/C(=N)P)CN | 0.49 ± 0.02 | 2.73 ± 0.02 |  |
| C.NC1C=CC(P)=N1 | 0.56 ± 0.02 | 3.45 ± 0.03 | loss of methane |


Reactions of CC1=CCN1OC=S

| product | reaction energy (eV) | barrier (eV) | kind |
|---|---|---|---|
| CC1=NCC1SC=O | -2.20 ± 0.02 | 0.86 ± 0.02 | [3,3] sigmatropic shift |
| C=C/C(C)=N/OC=S | -0.98 ± 0.02 | 0.92 ± 0.02 | ring opening |
| CC1=NCC1.O=C=S | -2.66 ± 0.02 | 1.09 ± 0.02 |  |
| CC1=CCN1SC=O | -1.43 ± 0.02 | 1.11 ± 0.09 | [1,3] shift of a group |